Computed reactions, easiest found (electronic energies, gas phase; products apart; closed-shell steps only; from a machine-learned potential)

reaction, barrier, reaction energy (kcal/mol)
CC(=O)NCSCc1ccc(C)cc1 -> C=C=O.Cc1ccc(CSCN)cc1 | 80 ± 1 | 42 ± 1
CC(=O)NCSCOC(F)(F)F -> C/C(O)=N\CSCOC(F)(F)F | 48 ± 1 | 13 ± 1
CC(=O)NCSCOC(F)(F)F -> C=NC(C)=O.FC(F)(F)OCS | 55 ± 1 | 32 ± 1
CC(=O)NCSCOC(F)(F)F -> C=N.CC(=O)SCOC(F)(F)F | 59 ± 1 | 30 ± 1
CC(=O)NCSCOC(F)(F)F -> C[C@@]1(O)NCS[C@H]1OC(F)(F)F | 66 ± 1 | 4 ± 1
CC(=O)NCSCOC(F)(F)F -> C=C(O)NCSCOC(F)(F)F | 71 ± 1 | 25 ± 1
CC(=O)NCSCOC(F)(F)F -> C.O=C=NCSCOC(F)(F)F | 88 ± 1 | 18 ± 1
CC1CN(C)C(=O)C1=N -> CC1=C(N)C(=O)N(C)C1 | 79 ± 1 | -4 ± 1
CC1CN(C)C(=O)C1=N -> CCCN(C)C(=O)C#N | 102 ± 1 | 11 ± 1
NC1=CC1 -> CC=C=N | 74 ± 1 | -27 ± 1
NC1=CC1 -> C=CC=N | 75 ± 1 | -34 ± 1
NC1=CC1 -> N=C1C=C1.[H][H] | 79 ± 1 | 34 ± 1
NC1=CC1 -> C#CCN | 80 ± 2 | -13 ± 1
NC1=CC1 -> NC1C=C1 | 84 ± 1 | 5 ± 1